Isomers, calculated energies in kJ/mol (electronic energies, gas phase; best shapes found; ±2 kJ/mol)

isomer,energy
C[C@H]1[C@H](C)P(CO)C[C@H]1C,0
C=CC(C)CP(CC)CO,85
CC1C[PH]2(CO2)C(C)C1C,120

isomer,energy
CC1N=NSCN1,0
C=NC(C)NN=S,62
C=[NH+]C(C)/N=N\[S-],140

isomer,energy
CC1=C(C)C(N)BO1,0
C=C1OB[C@H](N)[C@H]1C,9
BO/C(C)=C(\C)C=N,75
BOC(=C)/C(C)=C/N,78
BOC1=C(C)C(N)C1,123

isomer,energy
CN1C[C@H](S)[C@@](C)(N)[C@@]1(C)O,0
CN1C[C@H](S)[C@]1(N)C(C)(C)O,102
CN(CC=S)C(N)C(C)(C)O,104
CN(C)C(N)(C=S)C(C)(C)O,119